Retro-[2+2] cycloaddition, calculated (gas phase, no zero-point energy; products apart; closed-shell steps only)

(barrier, reaction energy; kcal/mol)
- CC(O)C1=COC1 → C#CC(C)O.C=O: 80.2 ± 0.3, 20.1 ± 0.3
- CCN(C)CC1COC1 → C=CCN(C)CC.C=O: 69.0 ± 0.6, 8.8 ± 0.6
- CC1(C)OCS1 → C=O.CC(C)=S: 41.2 ± 0.4, 11.1 ± 0.5
- CC(C)[C@@H]1[OH+][BH2-][C@H]1C → BO.C/C=C/C(C)C: 16.8 ± 0.6, -18.1 ± 0.6
- COC[C@@H]1C[C@@H](C)O1 → C=CCOC.CC=O: 64.0 ± 0.3, 9.2 ± 0.3
- C/N=C(\C)[C@@]1(C)C(=O)N[C@H]1F → C/N=C(C)/C(C)=C\F.N=C=O: 54.2 ± 0.8, 14.3 ± 0.8
- CC(=O)C1NNC1=O → CC(=O)C=N.N=C=O: 44.7 ± 0.6, -17.3 ± 0.6
- F[C@@]1(Cl)SCN[C@]12NCO2 → C=N.O=C1NCSC1(F)Cl: 40.7 ± 0.7, -5.8 ± 0.7
- CCS[C@@H]1SC(=O)[C@@H]1C → CC=C=O.CCSC=S: 54.9 ± 0.6, 36.2 ± 0.7
- CO[C@@H](N)[C@H]1CC(C)(C)N1 → C=C(C)C.COC(N)C=N: 61.8 ± 2.1, 15.9 ± 0.7
- CC1(C)OCS1 → C=S.CC(C)=O: 36.0 ± 0.5, 7.0 ± 0.5
- C#CC1(C)CC(Cl)(Cl)O1 → C#CC(C)=O.C=C(Cl)Cl: 69.5 ± 2.1, 11.5 ± 0.6